Calculated reaction path (gas phase, no zero-point energy; machine-learned potential, ±0.7 kcal/mol)

C=CCCC(C)(C)C(C)=S → C=C1SCCCCC1(C)C

Start (Å)
C -2.0 1.9 0.8
C -2.4 0.6 0.4
C -1.6 -0.6 0.6
C -0.2 -0.5 1.1
C 1.0 -0.4 0.1
C 1.0 -1.6 -0.8
C 2.3 -0.4 0.8
C 0.8 0.9 -0.8
C -0.0 0.8 -2.0
S 1.4 2.3 -0.3
H -2.7 2.7 0.6
H -1.1 2.1 1.3
H -3.4 0.5 -0.0
H -2.2 -1.2 1.4
H -1.7 -1.2 -0.3
H 0.1 -1.4 1.7
H -0.1 0.3 1.8
H 0.1 -1.7 -1.4
H 1.1 -2.5 -0.2
H 1.8 -1.6 -1.5
H 3.1 -0.2 0.1
H 2.3 0.5 1.5
H 2.4 -1.3 1.4
H -1.0 0.3 -1.8
H 0.5 0.2 -2.8
H -0.2 1.8 -2.4

Saddle point (Å), 32.5 kcal/mol above the start
C -1.6 1.9 0.7
C -2.0 0.8 0.0
C -1.6 -0.6 0.6
C -0.1 -0.6 1.1
C 1.0 -0.4 0.0
C 1.1 -1.7 -0.9
C 2.3 -0.3 0.7
C 0.7 0.8 -0.8
C -0.2 0.7 -1.9
S 0.6 2.3 -0.0
H -2.1 2.9 0.4
H -1.2 1.9 1.7
H -3.0 0.8 -0.5
H -2.2 -0.9 1.4
H -1.7 -1.3 -0.2
H 0.0 -1.6 1.5
H 0.0 0.1 1.8
H 0.1 -2.0 -1.3
H 1.4 -2.5 -0.3
H 1.8 -1.5 -1.7
H 3.1 -0.2 0.0
H 2.3 0.6 1.4
H 2.5 -1.2 1.4
H -1.3 0.7 -1.1
H -0.3 -0.2 -2.4
H -0.4 1.6 -2.5

Product (Å), -15.9 kcal/mol from the start
C -1.5 1.9 0.7
C -2.1 0.7 0.2
C -1.6 -0.6 0.9
C -0.1 -0.6 1.1
C 0.8 -0.5 -0.1
C 0.7 -1.7 -1.0
C 2.3 -0.4 0.4
C 0.6 0.8 -0.8
C 0.8 0.9 -2.2
S 0.2 2.3 0.1
H -2.1 2.8 0.4
H -1.4 1.9 1.8
H -3.2 0.7 0.3
H -2.1 -0.7 1.8
H -1.9 -1.5 0.3
H 0.2 -1.5 1.7
H 0.2 0.2 1.8
H -0.3 -1.7 -1.5
H 0.8 -2.6 -0.4
H 1.5 -1.7 -1.7
H 3.0 -0.4 -0.4
H 2.4 0.5 1.1
H 2.5 -1.3 1.0
H -1.9 0.6 -0.9
H 1.1 0.1 -2.8
H 0.6 1.9 -2.7

Bond lengths, start to saddle to product (Å; atoms in order): C9–H24 1.09, 1.34, 3.00; C1–S10 3.69, 2.40, 1.84; C2–H24 2.70, 1.39, 1.09


C=CC(=O)P(N)C(C)N → C=C.CC1NC(=O)P1N (loss of ethylene)

Start (Å)
C -1.3 2.5 -2.1
C -1.2 1.4 -1.4
C 0.1 0.6 -1.5
O 1.0 1.0 -2.1
P 0.2 -1.0 -0.6
N 1.8 -1.3 -0.8
C 0.1 -0.4 1.2
C 0.8 -1.3 2.1
N -1.4 -0.2 1.4
H -0.6 2.9 -2.7
H -2.2 3.1 -2.0
H -1.9 1.0 -0.7
H 2.0 -2.2 -1.3
H 2.3 -0.6 -1.3
H 0.5 0.6 1.2
H 0.4 -2.3 2.1
H 0.7 -0.9 3.1
H 1.9 -1.4 1.9
H -1.8 -1.1 1.5
H -1.5 0.2 2.3

Saddle point (Å), 81.7 kcal/mol above the start
C -2.3 1.5 -1.7
C -1.8 0.5 -1.0
C 0.1 0.8 -0.6
O 0.6 1.8 -1.1
P 0.9 -1.0 -0.7
N 2.5 -0.7 -1.0
C 0.7 -0.5 1.2
C 0.2 -1.6 2.1
N -0.1 0.7 0.9
H -1.8 2.5 -1.6
H -3.2 1.4 -2.3
H -2.2 -0.5 -1.2
H 2.8 -1.1 -1.9
H 2.8 0.3 -1.0
H 1.7 -0.2 1.5
H -0.8 -1.9 1.7
H 0.0 -1.1 3.1
H 0.9 -2.4 2.2
H -1.2 0.5 0.3
H 0.1 1.5 1.5

Product (Å), 6.2 kcal/mol from the start
C -2.7 0.9 -1.9
C -2.8 -0.0 -0.9
C 0.6 1.2 -0.3
O 0.4 2.1 -1.0
P 1.2 -0.6 -0.6
N 2.9 -0.4 -1.0
C 1.2 -0.3 1.2
C 0.4 -1.3 2.1
N 0.5 1.0 1.0
H -1.9 1.6 -1.9
H -3.4 0.9 -2.7
H -3.6 -0.7 -0.9
H 3.1 -0.9 -1.9
H 3.3 0.5 -0.9
H 2.2 -0.2 1.6
H -0.6 -1.5 1.6
H 0.2 -0.9 3.1
H 0.9 -2.3 2.1
H -2.1 -0.0 -0.1
H 0.2 1.6 1.7

Changing bonds at start, saddle and product (Å; atoms numbered as listed): C2–C3 1.48, 1.97, 3.70; N9–H19 1.01, 1.28, 3.04; C2–H19 3.86, 1.40, 1.08; C3–N9 3.34, 1.60, 1.37